Calculated reactions, lowest barriers found (electronic energies, gas phase; closed-shell steps only; from a machine-learned potential, ±0.5 kcal/mol)

reactant: C[C@@H]1NN[C@]1(C)N
product: CC(=N)C(C)NN
barrier: 49.8 kcal/mol
reaction energy: -8.8 kcal/mol

reactant: C[C@@H]1NN[C@]1(C)N
product: C=CC(C)(N)NN
barrier: 73.6 kcal/mol
reaction energy: -1.1 kcal/mol